Calculated reaction energies (gas phase, no zero-point energy; reactants and products apart; closed-shell steps only; from a machine-learned potential)

reactant: CC[SiH2:1]SNO[C:2](C)=[C:3]=O
product: CC[Si@@H:1]1SNO[C@:2]1(C)[CH:3]=O
bonds: broken Si1-H4; formed Si1-C2, C3-H4
reaction energy: -30.0 ± 0.7 kcal/mol

---

reactant: F/C=C1/SC[C:2]1(C=[CH2:1])[N:3]=[CH2:4]
product: F/C=C1/SC/[C:2]1=C\[CH3:1].[N:3]#[CH:4]
bonds: broken C2-N3, C4-H5; formed C1-H5
reaction energy: -2.0 ± 0.7 kcal/mol

reactant: F/C=C1/SC[C:3]1(N=[CH2:4])[CH:2]=[CH2:1]
product: F/C=C1/SC/[C:3]1=N\[CH3:4].[CH:1]#[CH:2]
bonds: broken C1-H5, C2-C3; formed C4-H5
reaction energy: 36.4 ± 0.7 kcal/mol

reactant: C=N[C:3]1([CH:2]=[CH2:1])CS/C1=[CH:4]/F
product: C=N[C:3]1=C([CH2:4]F)SC1.[CH:1]#[CH:2]
bonds: broken C1-H5, C2-C3; formed C4-H5
reaction energy: 35.3 ± 0.7 kcal/mol

---

reactant: C[NH:1]C=C=[C:2](C)[C:3]#[N:4]
product: C/[N:1]=C/C#[C:2]C.[C-:3]#[NH+:4]
bonds: broken N1-H5, C2-C3; formed N4-H5
reaction energy: 39.9 ± 0.6 kcal/mol

reactant: CN[CH:1]=[C:2]=C(C)C#N
product: CN[C:1]/[CH:2]=C(/C)C#N
bonds: broken C1-H3; formed C2-H3
reaction energy: 12.5 ± 0.6 kcal/mol

reactant: CC(=C=C[NH:1]C)[C:2]#[N:3]
product: CC1=C=C[N:1](C)[C:2]1=[NH:3]
bonds: broken N1-H4; formed N1-C2, N3-H4
reaction energy: 30.9 ± 2.1 kcal/mol

---

reactant: C/C=[C:2](/S)[F:3].CN(C)N(C)[CH3:1]
product: C/C=[C:2](/S)[CH2:1]N(C)N(C)C.[FH:3]
bonds: broken C1-H4, C2-F3; formed C1-C2, H4-F3
reaction energy: -15.4 ± 0.8 kcal/mol

---

reactant: C(=C=[C:4]1SS1)=[CH2:3].C[C:1](C)=[C:2]=C=O
product: C[C:1]1(C)[C:2](=C=O)[CH2:3]C#C[C:4]12SS2
bonds: formed C1-C4, C2-C3
reaction energy: -31.2 ± 1.0 kcal/mol

reactant: C=C=[C:3]=[C:4]1SS1.CC(C)=[C:1]=[C:2]=O
product: C=C=[C:3]1[C:1](=C(C)C)[C:2](=O)[C:4]12SS2
bonds: formed C1-C3, C2-C4
reaction energy: -56.7 ± 0.9 kcal/mol

---

reactant: C[C:1](F)([NH2:2])[O:3]/C=[N:4]\O
product: C[C:1](F)=[NH:2].O[NH:4]C=[O:3]
bonds: broken C1-O3, N2-H5; formed N4-H5
reaction energy: 7.4 ± 0.6 kcal/mol

reactant: N[C:2](F)([CH3:1])[O:3]/C=N\O
product: N[C:2](F)=[CH2:1].O/N=C\[OH:3]
bonds: broken C1-H4, C2-O3; formed O3-H4
reaction energy: 19.8 ± 0.6 kcal/mol

reactant: C[C:1](O/C=N\O)([NH2:2])[F:3]
product: C[C:1](O/C=N\O)=[NH:2].[FH:3]
bonds: broken C1-F3, N2-H4; formed F3-H4
reaction energy: 10.8 ± 0.6 kcal/mol

reactant: CC(F)(O/C=[N:2]\[OH:3])[NH2:1]
product: CC1(F)OC=[N:2][NH:1]1.[OH2:3]
bonds: broken N1-H4, N2-O3; formed N1-N2, O3-H4
reaction energy: -16.6 ± 0.6 kcal/mol